Isomers by computed energy, kcal/mol (gas phase, electronic energies; best shapes found; machine-learned potential)

| isomer | energy |
|---|---|
| CC1CC(Cl)=CC(=O)N1 | 0.0 |
| CC1CC(Cl)=CC(O)=N1 | 11.0 ± 0.6 |
| C=CC/C(Cl)=C\C(N)=O | 19.3 ± 0.6 |
| C/C=N/C(=O)/C=C(\C)Cl | 24.5 ± 0.6 |
| C=C(Cl)CC(=O)/N=C/C | 28.4 ± 0.6 |
| CC1=[NH+]C([O-])=CC(Cl)C1 | 29.6 ± 0.6 |
| C=CC/C(Cl)=C\C(=N)O | 31.7 ± 0.6 |
| CC(=N)C/C(Cl)=C\C=O | 31.9 ± 0.6 |
| CC1C=C(Cl)C=C([O-])[NH2+]1 | 35.2 ± 0.6 |

---

| isomer | energy |
|---|---|
| C/[S+]=C(C)/N=C/S[NH-] | 0.0 |
| CSC1(C)C=[S+]N[N-]1 | 30.7 ± 2.1 |
| CS[C@]1(C)[C@@H]2SNN21 | 33.3 ± 0.6 |

---

| isomer | energy |
|---|---|
| C=CB1NC=NCC1CS | 0.0 |
| C=CC/N=C\N=B/CCS | 28.6 ± 0.7 |
| C=CB(CCS)/N=C/N=C | 28.7 ± 0.7 |

---

| isomer | energy |
|---|---|
| C[C@H]1OCO[C@@]12CS2 | 0.0 |
| C=C(OCS)C(C)=O | 0.3 ± 0.6 |
| CC1=C(CS)OCO1 | 0.8 ± 0.6 |
| CC(=C=CS)OCO | 21.6 ± 0.6 |

---

| isomer | energy |
|---|---|
| C=NN=C(NC)NC | 0.0 |
| C=NN(C)C(=N)NC | 0.3 ± 0.6 |
| C=N[NH+](C)C(=N)[N-]C | 37.9 ± 0.6 |

---

| isomer | energy |
|---|---|
| CC1(N=S)COC1=O | 0.0 |
| C=C(C)C(=O)ON=S | 19.1 ± 2.1 |
| CC1=C(ON=S)OC1 | 58.1 ± 2.1 |

---

| isomer | energy |
|---|---|
| CC([NH3+])S(C)(=O)=O | 0.0 |
| CC(N)S(C)(=O)=[OH+] | 10.7 ± 0.5 |
| CC([NH3+])=S(C)(=O)O | 39.9 ± 0.5 |
| C=S(=O)(O)C(C)[NH3+] | 41.3 ± 0.5 |

---

| isomer | energy |
|---|---|
| CC1=NCN(C)[C@H](C)[C@@H]1Br | 0.0 |
| CC1=C(Br)C(C)N(C)CN1 | 3.0 ± 0.7 |
| CC1=C(Br)C(C)[NH+](C)C[N-]1 | 36.1 ± 0.7 |

---

| isomer | energy |
|---|---|
| O/C=C/CN[SiH3] | 0.0 |
| OC1CN([SiH3])C1 | 11.2 ± 0.4 |
| OCC1CN1[SiH3] | 11.9 ± 0.4 |
| CC(CO)N=[SiH2] | 17.8 ± 0.4 |

---

| isomer | energy |
|---|---|
| OCC[C@H]1CC[C@H](O)C1 | 0.0 |
| CC(CCO)CCC=O | 6.2 ± 0.4 |
| CCC(CC=O)CCO | 7.4 ± 0.4 |